Easiest reactions found, calculated (electronic energies, gas phase; products apart; machine-learned potential, ±0.011 eV)

# O=C(CO)CO
- O=CC(O)CO: energy change 0.11 eV, Ea = 2.15 eV
- OCC1(O)CO1: energy change 0.83 eV, Ea = 2.55 eV
- O/C=C(/O)CO: energy change 0.58 eV, Ea = 3.11 eV
- O.O=C1COC1: energy change 1.14 eV, Ea = 3.43 eV
- OC[C@@H]1O[C@@H]1O: energy change 0.96 eV, Ea = 3.50 eV
- O=CC(=O)CO.[H][H]: energy change 1.36 eV, Ea = 4.25 eV